Computed reactions and their energies (electronic energies, gas phase; from a machine-learned potential, ±2 kJ/mol)

product, reaction energy (kJ/mol)

BOC(=C)C(=C)C
C=C1OBCC1C	-106
BOC1=C(C)CC1	28
CC1=C(C)OBC1	-124